Partners for FC(F)C1=CC1: lowest calculated barriers found (gas phase, electronic energies; reactants and products apart; ±3 kJ/mol)

| partner | products | barrier (kJ/mol) | reaction energy (kJ/mol) |
|---|---|---|---|
| formonitrile oxide | FC(F)[C@@]12C=NO[C@@H]1C2 | 29 | -302 |
| furan | FC(F)[C@@]12C[C@@H]1[C@H]1C=C[C@@H]2O1 | 41 | -166 |
| 1,3-butadiene | FC(F)[C@@]12CC=CC[C@@H]1C2 | 52 | -314 |
| performic acid | FC(F)[C@@]12C[C@@H]1O2.O=CO | 79 | -209 |
| methylborane | CBF.FC=C1CC1 | 82 | -272 |
| phenol | O[C@]12C=C[C@H](C=C1)[C@@]1(C(F)F)C[C@@H]21 | 86 | -96 |
| methanethiol | CS[C@@H]1C[C@H]1C(F)F | 124 | -223 |
| hydrogen chloride | F.F/C=C1/CC1Cl | 146 | -49 |
| hydroxylamine | NO[C@@H]1C[C@H]1C(F)F | 156 | -187 |
| pyrrole | FC(F)[C@@H]1C[C@H]1[C@@H]1C=CN=C1 | 157 | -152 |
| hydrogen fluoride | FC(F)[C@@H]1C[C@H]1F | 181 | -164 |